Calculated barriers (electronic energies, gas phase; relative to the pair in contact; from a machine-learned potential)

Start: CC(=O)OC(=O)CC(F)F.[Cl-]
* CC(=O)Cl.O=C([O-])CC(F)F, barrier 20.1 ± 0.8 kcal/mol  (substitution at carbon)

* * *

Start: COC(=O)CC(=O)OC(C)=O.[Cl-]
* CC(=O)Cl.COC(=O)CC(=O)[O-], barrier 20.6 ± 0.8 kcal/mol  (substitution at carbon)
* CC(=O)[O-].COC(=O)CC(=O)Cl, barrier 22.6 ± 0.9 kcal/mol  (substitution at carbon)

* * *

Start: COCC(=O)OC(C)=O.[F-]
* CO/C=C(\[O-])OC(C)=O.F, barrier 1.1 ± 0.7 kcal/mol  (hydrogen transfer between molecules)
* CC(=O)[O-].COCC(=O)F, barrier 2.1 ± 0.7 kcal/mol  (substitution at carbon)
* CC(=O)OC(=O)C[O-].CF, barrier 69.1 ± 0.8 kcal/mol  (substitution at carbon)

* * *

Start: FCC1CC1.O=[N+]=O
* O=[N+]([O-])F.[CH2+]C1CC1, barrier 17.2 ± 0.6 kcal/mol  (halogen transfer)

* * *

Start: CF.C[O-]
* COC.[F-], barrier 9.8 ± 0.3 kcal/mol  (substitution at carbon)
* C.C=O.[F-], barrier 51.6 ± 0.3 kcal/mol  (loss of fluoride)

* * *

Start: C[C+](C)C.O=C(O)CCF
* CC(C)COC(=[OH+])CCF, barrier 21.5 ± 0.7 kcal/mol  (addition)